Calculated reactions and barriers (gas phase, electronic energies; closed-shell steps only; ±0.6 kcal/mol)

C[C:1]1=NC=C(CF)[CH2:2]1 → C[CH:1]1N=CC(CF)=[CH:2]1 ([1,5] hydrogen shift): broken C2-H3; formed C1-H3; activation energy 29.3 kcal/mol, ΔE 2.7 kcal/mol

CC1=NC=[C:1](CF)[CH2:2]1 → CC1=[CH:2][CH:1](CF)C=N1 ([1,5] hydrogen shift): broken C2-H3; formed C1-H3; activation energy 32.8 kcal/mol, ΔE 2.5 kcal/mol

C[C:1]1=NC=C([CH2:2][F:3])C1 → C[C:1]1([F:3])CC(=[CH2:2])C=N1 ([1,5] shift of a group): broken C2-F3; formed C1-F3; activation energy 67.3 kcal/mol, ΔE -3.4 kcal/mol

FCC1=C[N:2]=C([CH3:1])C1 → FCC1=C[NH:2]C(=[CH2:1])C1 ([1,3] hydrogen shift): broken C1-H3; formed N2-H3; activation energy 75.2 kcal/mol, ΔE 7.6 kcal/mol

FC[C:2]1=CN=C([CH3:1])C1 → FC[CH:2]1C=NC(=[CH2:1])C1 ([1,5] hydrogen shift): broken C1-H3; formed C2-H3; activation energy 76.8 kcal/mol, ΔE 4.9 kcal/mol

C=NC1[CH2:1]N(C)C(Cl)=[C:2]1C → C=N[C@H]1[CH:1]=[N+](C)[C-](Cl)[C@@H:2]1C (hydrogen shift): broken C1-H3; formed C2-H3; activation energy 61.4 kcal/mol, ΔE 30.1 kcal/mol

C=N[CH:1]1CN(C)C(Cl)=[C:2]1C → C=N[C:1]CN(C)/C(Cl)=[CH:2]/C (rearrangement): broken C1-C2, C1-H3; formed C2-H3; activation energy 78.2 kcal/mol, ΔE 45.0 kcal/mol

CN1CC([N:2]=[CH2:1])C([CH3:3])=C1Cl → CN1CC2C(=C1Cl)[CH2:3][CH2:1][NH:2]2 (rearrangement): broken C3-H4; formed C1-C3, N2-H4; activation energy 94.4 kcal/mol, ΔE -3.8 kcal/mol